Calculated reactions, lowest barriers found (gas phase, electronic energies; products apart; closed-shell steps only)

C#CCC1CCN1

| product | barrier (kJ/mol) | reaction energy (kJ/mol) | kind |
|---|---|---|---|
| C1=NCC1.C=C=C | 211 ± 2 | 90 ± 2 |  |
| C#CCC=N.C=C | 249 ± 9 | 55 ± 2 | retro-[2+2] cycloaddition |
| C=C1CC2CCN12 | 307 ± 2 | -19 ± 2 |  |
| C#CCC1[CH-]C[NH2+]1 | 319 ± 2 | 268 ± 2 | hydrogen shift |

---

O=C(O)CC1CCN1

| product | barrier (kJ/mol) | reaction energy (kJ/mol) | kind |
|---|---|---|---|
| OC1(O)CC2CCN21 | 244 ± 2 | 120 ± 2 |  |
| C=C.N=CCC(=O)O | 249 ± 9 | 57 ± 2 | retro-[2+2] cycloaddition |
| C=CCC(=O)O.C=N | 252 ± 9 | 72 ± 2 | retro-[2+2] cycloaddition |
| C=CNCC.O=C=O | 263 ± 2 | -45 ± 2 | loss of carbon dioxide |
| CC1CCN1.O=C=O | 336 ± 2 | -16 ± 2 | loss of carbon dioxide |

---

c1csc(C2CCN2)c1

| product | barrier (kJ/mol) | reaction energy (kJ/mol) | kind |
|---|---|---|---|
| C=Cc1cccs1.C=N | 271 ± 9 | 51 ± 3 | retro-[2+2] cycloaddition |
| C1=CC2NCCC=C1S2 | 339 ± 3 | 131 ± 3 | [1,5] shift of a group |
| C1=C[C@]2(SC1)[C@H]1CCN12 | 352 ± 3 | 129 ± 3 |  |
| C1=CS[C@]2(C1)[C@H]1CCN12 | 355 ± 9 | 140 ± 3 |  |
| C1=C/C(=C2\CCN2)SC1 | 377 ± 3 | 47 ± 3 | [1,5] hydrogen shift |

---

CSC1CCN1

| product | barrier (kJ/mol) | reaction energy (kJ/mol) | kind |
|---|---|---|---|
| C=C.CSC=N | 232 ± 9 | 34 ± 2 | retro-[2+2] cycloaddition |
| C1CNC1.C=S | 254 ± 2 | 126 ± 2 |  |

---

BrC1CCN1

| product | barrier (kJ/mol) | reaction energy (kJ/mol) | kind |
|---|---|---|---|
| Br.C1=NCC1 | 93 ± 2 | 85 ± 2 | loss of hydrogen bromide |
| Br.C1=CNC1 | 132 ± 2 | 121 ± 2 | loss of hydrogen bromide |
| C=[NH+][CH-]CBr | 252 ± 2 | 88 ± 2 |  |
| [CH2-]/[NH+]=C\CBr | 252 ± 2 | 88 ± 2 |  |
| C=C.N=CBr | 258 ± 9 | 60 ± 1 | retro-[2+2] cycloaddition |
| BrC1CNC1 | 288 ± 2 | 22 ± 1 |  |

---

C1CC(C2CC2)N1

| product | barrier (kJ/mol) | reaction energy (kJ/mol) | kind |
|---|---|---|---|
| C=C.N=CC1CC1 | 238 ± 9 | 46 ± 2 | retro-[2+2] cycloaddition |
| C=CC1CC1.C=N | 248 ± 9 | 62 ± 2 | retro-[2+2] cycloaddition |
| C=CCC1CCN1 | 294 ± 9 | -22 ± 2 |  |
| C1=CCCNCC1 | 302 ± 9 | -105 ± 2 |  |

---

N#Cc1ccc(C2CCN2)cc1

| product | barrier (kJ/mol) | reaction energy (kJ/mol) | kind |
|---|---|---|---|
| CCC(=N)c1ccc(C#N)cc1 | 307 ± 9 | -74 ± 4 |  |